Computed activation energies (gas phase, electronic energies; relative to separate molecules; closed-shell steps only; from a machine-learned potential)

C[SiH2][C@@H]1C[NH:1][C@H:2]1[NH2:3] → C[SiH2]C(C[NH2:1])[CH:2]=[NH:3] (rearrangement): broken N1-C2, N3-H4; formed N1-H4; barrier 54.5 ± 0.5 kcal/mol

C[SiH2][C@@H:1]1[CH2:2][NH:3][C@H:4]1N → C[SiH2]/[CH:1]=[CH:4]/N.[CH2:2]=[NH:3] (retro-[2+2] cycloaddition): broken C1-C2, N3-C4; barrier 63.1 ± 0.5 kcal/mol

C[SiH2][C@@H]1C[NH:1][C@H:2]1[NH2:3] → C[SiH2]C1C[N:1]=[CH:2]1.[NH3:3] (loss of ammonia): broken N1-H4, C2-N3; formed N3-H4; barrier 63.8 ± 0.5 kcal/mol

C[SiH2][C@@H:1]1CN[C@H:2]1[NH2:3] → C[SiH2][C:1]1=[CH:2]NC1.[NH3:3] (loss of ammonia): broken C1-H4, C2-N3; formed N3-H4; barrier 70.4 ± 0.5 kcal/mol


C=[C:3]=[C:4]=O.O=[C:1]1C[N:2]1CCl → C=[C:3]1[C:1](=O)C[N:2](CCl)[C:4]1=O (two become one): broken C1-N2; formed C1-C3, N2-C4; barrier 8.1 ± 0.7 kcal/mol

C=[C:3]=[C:4]=O.O=C1[CH2:1][N:2]1CCl → C=[C:3]1[CH2:1]C(=O)[N:2](CCl)[C:4]1=O (two become one): broken C1-N2; formed C1-C3, N2-C4; barrier 27.3 ± 0.7 kcal/mol

C=[C:2]=[C:3]=O.O=C1N(CCl)[CH2:1]1 → C=[CH:2][C:3](=O)[CH:1]1C(=O)N1CCl (addition): broken C1-H4; formed C1-C3, H4-C2; barrier 47.5 ± 2.1 kcal/mol


NC(=S)[C:2]#[N:1].NC(F)[C:4]#C[NH2:3] → NC(=S)[C:2](=[NH:1])[C:4](=C=[NH:3])C(N)F (addition): broken N3-H5; formed N1-H5, C2-C4; barrier 22.8 ± 0.8 kcal/mol

N#C[C:1](N)=[S:2].NC(F)[C:4]#C[NH2:3] → N#C[C@:1](N)([SH:2])[C:4](=C=[NH:3])[C@H](N)F (addition): broken N3-H5; formed C1-C4, S2-H5; barrier 26.0 ± 0.8 kcal/mol


OC[O+:2]([CH2:1]O)[c:3]1ccccc1 → OC/[O+:2]=[CH:1]/O.c1cc[cH:3]cc1 (fragmentation): broken C1-H4, O2-C3; formed C3-H4; barrier 60.9 ± 0.5 kcal/mol